Calculated reaction energies (gas phase, no zero-point energy; reactants and products apart; closed-shell steps only; machine-learned potential)

Start: CO[C@H](F)[C@]1(Cl)C[C@@H]1N

| product | reaction energy (kJ/mol) | kind |
|---|---|---|
| C=C([C@@H](F)OC)[C@H](N)Cl | -49 ± 3 |  |
| COC(F)/C(Cl)=C\CN | -9 ± 3 |  |
| CO[C@H](F)[C@@H](Cl)/C=C/N | -50 ± 3 |  |
| CO[C@H](F)[C@]1(Cl)[CH-][C@@H]1[NH3+] | +246 ± 3 | [1,3] hydrogen shift |
| CO/C(F)=C(/Cl)C(C)N | -12 ± 3 |  |
| CO[C@H](F)C1=C[C@@H]1N.Cl | +175 ± 3 | loss of hydrogen chloride |

---

Start: C#CC(P)C(=C)C

| product | reaction energy (kJ/mol) | kind |
|---|---|---|
| C#CC1PC1(C)C | -27 ± 2 |  |
| CC1=CC(P)=CC1 | -153 ± 2 |  |
| C=C(C)C1PC1=C | -41 ± 2 |  |
| C#CC.C=C=CP | +140 ± 2 |  |
| C=C(C)C1(P)C=C1 | +83 ± 2 |  |

---

Start: CCO/C=C1/CCCCN1C

| product | reaction energy (kJ/mol) | kind |
|---|---|---|
| C=C.CN1CCCCC1C=O | +40 ± 3 | loss of ethylene |
| C=CCC/C(COCC)=N/C | +66 ± 3 |  |

---

Start: C=N[C@H](OC)[C@H](F)OC

| product | reaction energy (kJ/mol) | kind |
|---|---|---|
| C/N=C/C(F)OC.C=O | +43 ± 3 | loss of formaldehyde |
| C=N/C(=C/OC)OC.F | +66 ± 3 | loss of hydrogen fluoride |
| C#[N+][CH-]C(F)OC.CO | +189 ± 3 | loss of methanol |
| C=N/C=C(\F)OC.CO | +85 ± 3 | loss of methanol |
| C=N/C(=C\F)OC.CO | +104 ± 3 | loss of methanol |

---

Start: C1=CCC=CC1.NN1OC=C1Cl

| product | reaction energy (kJ/mol) | kind |
|---|---|---|
| NN1OC[C@]1(Cl)[C@@H]1C=CC=CC1 | -143 ± 4 | addition |
| NN1OC(C2CC=CCC2)=C1Cl | -120 ± 4 | addition |

---

Start: C=C=C(P)Cl

| product | reaction energy (kJ/mol) | kind |
|---|---|---|
| C=CC(=P)Cl | -70 ± 2 | [1,3] hydrogen shift |
| C=C=C=[PH2]Cl | +61 ± 2 | [1,2] shift of a group |
| PC#CCCl | -9 ± 2 | [1,3] shift of a group |
| C=C=C=P.Cl | +68 ± 1 | loss of hydrogen chloride |
| C=C(Cl)C#[PH2] | +154 ± 2 | [1,2] shift of a group |
| C#CC(=P)Cl.[H][H] | +150 ± 1 | loss of hydrogen |